Computed reactions and their energies (gas phase, electronic energies; reactants and products apart)

reaction, reaction energy (kJ/mol)
CC/C(C=O)=C1/CO1 -> CCC1=COCC1=O | -152 ± 1
CC/C(C=O)=C1/CO1 -> CCC(=C=O)C(C)=O | -153 ± 1
CC1(P)OC1=O.C[C@H]1N[C@H]1O -> C[C@@H]1[C@H](O)N1[C@]1(O)O[C@@]1(C)P | -57 ± 3
C[C@H]1C(F)=C(N)O[C@@H]1N -> C[C@H](C=N)[C@@H](F)C(N)=O | -77 ± 3
C[C@H]1C(F)=C(N)O[C@@H]1N -> C[C@@H]1[C@@H](N)[C@@]1(F)C(N)=O | -37 ± 3
C[C@H]1C(F)=C(N)O[C@@H]1N -> CC(C=N)/C(F)=C(/N)O | 35 ± 3
C[C@H]1C(F)=C(N)O[C@@H]1N -> CC(N)/C=C(/F)C(N)=O | -56 ± 3
O=NC(=O)C(Cl)(Cl)NO -> Cl.O=NC(=O)/C(Cl)=N/O | -6 ± 9
O=NC(=O)C(Cl)(Cl)NO -> O=NC1(O)ONC1(Cl)Cl | 21 ± 9
O=NC(=O)C(Cl)(Cl)NO -> O=NC(=O)C(O)(Cl)NCl | -72 ± 9